Computed reactions and their energies (gas phase, electronic energies; products apart; machine-learned potential, ±0.5 kcal/mol)

# C=CC[BH-](Br)C=[NH2+]
1. C=CCB(Br)CN; energy change -6.7 kcal/mol  ([1,2] hydrogen shift)
2. C=CC.N=CBBr; energy change 23.9 kcal/mol  (loss of propene)